Substituent effects on [R]CN=C=N with methyl vinyl ether (addition), calculated (gas phase, electronic energies; relative to separate molecules; closed-shell steps only; lowest routes found; ±0.7 kcal/mol)

R = hydroxy: C=COC.N=C=NCO → COCCN=C=NCO

R,barrier / kcal/mol,reaction energy / kcal/mol
2-oxopropyl,62,-15
propynyl,64,-13
carboxy,65,-13
methyl,65,-14
methylthio,67,-11
H,67,-14
hydroxy,68,-14
dihydroxyboryl,72,-11